Calculated barriers (gas phase, electronic energies; closed-shell steps only; machine-learned potential, ±2 kcal/mol)

reaction, barrier (kcal/mol)
C[C@@H]1CN(CF)[C@H]1C >> C/C=C/C.C=NCF  63.5
C[C@@H]1CN(CF)[C@H]1C >> CCC(C)/C=N/CF  69.1